Calculated relative energies of isomers, kcal/mol (electronic energies, gas phase; best shapes found)

| isomer | energy |
|---|---|
| C=NC1CCC(=C)C1 | 0.0 |
| C1=CC2(CCN1)CC2 | 1.1 ± 0.6 |
| C1=C2CCNC1CC2 | 30.3 ± 0.6 |

| isomer | energy |
|---|---|
| C=CC1=C(N)[C@@H](N)C[C@H]1O | 0.0 |
| C/C=C1\C(=N)[C@@H](N)C[C@H]1O | 2.3 ± 0.7 |
| C=C/C(C=O)=C(\N)C(C)N | 4.5 ± 0.7 |
| C=C/C=C(/N)C(N)CC=O | 12.3 ± 0.7 |
| C=C[C@H]1[C@H]2C[C@H](N)[C@]1(N)O2 | 20.6 ± 0.7 |

| isomer | energy |
|---|---|
| C/C=C\C(CN)=C(/C=O)CC | 0.0 |
| C=C/C=C(CN)\C(=C/O)CC | 2.6 ± 0.8 |
| CC=C=C(CN)/C(=C\O)CC | 13.5 ± 0.8 |
| C/C=C1\[C@@H](CN)[C@@]1(C=O)CC | 15.2 ± 0.8 |

| isomer | energy |
|---|---|
| C=C(Br)C(C)/C(C)=N/S | 0.0 |
| C=C(C/C=C(\C)Br)NS | 7.2 ± 0.6 |
| C=C(Br)[C@@H]1C[C@@]1(C)NS | 16.2 ± 0.6 |

| isomer | energy |
|---|---|
| C=CC(=O)C(C)OC(C)=O | 0.0 |
| C=C=C(O)C(C)OC(C)=O | 23.3 ± 0.4 |
| C=CC(=O)C(C)OC(=C)O | 27.0 ± 0.4 |
| C=C=C(OC(C)=O)C(C)O | 28.1 ± 0.4 |
| C=C=C1O[C@@](C)(O)O[C@@H]1C | 31.4 ± 0.4 |
| C=C=C(O)C(C)OC(=C)O | 52.4 ± 0.4 |

| isomer | energy |
|---|---|
| CC1=COCC=C1C=O | 0.0 |
| C=C/C(C=O)=C(/C)C=O | 3.8 ± 0.4 |
| CC1=C[C@@H](C=O)[C@@H]1C=O | 11.9 ± 0.4 |
| CC1=CC(CO)C1=C=O | 23.8 ± 0.4 |
| CC1=C(C=O)[C@@H]2CO[C@H]12 | 30.8 ± 0.4 |
| CC1=CC(CO)=C1C=O | 47.6 ± 0.4 |

| isomer | energy |
|---|---|
| CC1=NC(Cl)N(C)C=N1 | 0.0 |
| CN1C=NC(C)(Cl)N=C1 | 3.5 ± 0.6 |
| CN1C=NC(CCl)N=C1 | 8.7 ± 0.6 |

| isomer | energy |
|---|---|
| C=C1SC(NC)N1C=O | 0.0 |
| CNC1SC[C]N1C=O | 23.4 ± 0.6 |
| C#CN(C=O)C(S)NC | 27.4 ± 0.6 |
| C#CN(C=O)C([S-])[NH2+]C | 43.3 ± 0.6 |

| isomer | energy |
|---|---|
| O=C(Br)NC(Br)CBr | 0.0 |
| BrC1COC(Br)(Br)N1 | 23.2 ± 0.6 |
| BrC1CNC(Br)(Br)O1 | 24.7 ± 0.6 |
| OCC(Br)N=C(Br)Br | 30.6 ± 0.6 |